Dissociation, calculated barrier and reaction energy (gas phase, electronic energies; products in contact; closed-shell steps only; machine-learned potential)

barrier, reaction energy in kcal/mol
CSCC([O-])F → CSCC=O.[F-]: 7.3 ± 0.4, -0.8 ± 0.4
CNC(C)(O)Br → C/[NH+]=C(/C)O.[Br-]: 7.7 ± 0.5, -2.4 ± 0.5
COC(C)([O-])OCSC → COC(C)=O.CSC[O-]: 9.3 ± 0.6, 0.9 ± 0.6
C=C(OC)C(N)(Cl)C=C=S → C=C(OC)/C(N)=C\C#[S+].[Cl-]: 19.6 ± 0.7, 1.1 ± 0.7
CCC(OC#CNC)C(=O)O → CC/C=C(\[O-])O.C[NH+]=C=C=O: 23.9 ± 0.8, 23.2 ± 2.2
CCC(OC#CNC)C(=O)O → CC/C=C(/[O-])O.C[NH+]=C=C=O: 24.4 ± 0.8, 23.0 ± 2.2
C=NN(OC)C(C)O → C=[N+]=NC(C)O.C[O-]: 51.3 ± 2.1, 48.5 ± 2.1